Isomers, calculated energies in kcal/mol (gas phase, electronic energies; best shapes found; from a machine-learned potential)

| isomer | energy |
|---|---|
| C[C@H]1C(=N)CC[C@H]1C(F)=S | 0.0 |
| CCC1=NSC(F)=CC1C | 11.6 ± 0.7 |
| C/C(=C/C(F)=S)C1(N)CC1 | 27.7 ± 0.7 |
| CC1C=C(F)SNC12CC2 | 28.6 ± 0.7 |
| CC/C=C(/F)SN=C1CC1 | 56.3 ± 0.7 |
| C/C=C/[C-](F)/[S+]=N\C1CC1 | 71.3 ± 0.7 |
| C[C@H]1C=C(F)S[NH2+][C@]12[CH-]C2 | 110.9 ± 0.7 |

---

| isomer | energy |
|---|---|
| COC(=O)C(C)N[SiH2]CN | 0.0 |
| CO[C@]1(O)[C@H](C)N[SiH2][C@H]1N | 7.2 ± 0.7 |
| CO[C@@](O)(C=N)[C@H](C)N[SiH3] | 22.6 ± 0.7 |

---

| isomer | energy |
|---|---|
| CC(C)(N)C1SC2(CC2)C1=O | 0.0 |
| CC(C)(N)C(C=O)SC1=CC1 | 38.4 ± 0.8 |
| CC(C)(N)/C=C/OC1CC1=S | 41.7 ± 0.8 |
| CC(C)(N)[C@H]1CO[C@@H]2C=C2S1 | 42.6 ± 0.8 |
| CC(C)(N)/C=C\OC1CC1=S | 44.3 ± 0.8 |
| CC1(C)N[C@H](O)[C@@H]1SC1=CC1 | 46.7 ± 0.8 |

---

| isomer | energy |
|---|---|
| COC1=NC(=N)CC1 | 0.0 |
| COC1=NC(N)=CC1 | 7.5 ± 0.6 |
| COC1=CCC(N)=N1 | 9.2 ± 0.6 |
| COC1=CCC(=N)N1 | 12.2 ± 0.6 |
| COC1=NC(N)C=C1 | 12.3 ± 0.6 |
| C/C=C(\N=C=N)OC | 28.2 ± 0.6 |

---

| isomer | energy |
|---|---|
| CN(C)OCCCN | 0.0 |
| C[N+](C)([O-])CCCN | 10.5 ± 0.6 |
| C[N+](C)(O)[CH-]CCN | 50.9 ± 0.6 |

---

| isomer | energy |
|---|---|
| C[C@]1(N=O)CO[C@H](N)O1 | 0.0 |
| CC1(N=O)COCNO1 | 40.8 ± 0.6 |
| C=NOC(C)(CO)N=O | 44.0 ± 0.6 |
| CC12COC(NO1)[NH+]2[O-] | 44.3 ± 0.7 |
| C/C(COCN=O)=N/O | 45.3 ± 0.6 |
| C/C(COC[NH+]=O)=N/[O-] | 69.0 ± 2.1 |

---

| isomer | energy |
|---|---|
| CC1C(=O)CC2=C1OCO2 | 0.0 |
| C/C=C1\OCO\C1=C\C=O | 3.7 ± 0.4 |
| C=C1OCO/C1=C(\C)C=O | 3.9 ± 0.4 |
| CC1=C(O)CC2=C1OCO2 | 13.6 ± 0.4 |
| CC1C(O)=CC2=C1OCO2 | 15.3 ± 0.4 |
| C[C@H]1C(=O)CC2=[O+][CH-]O[C@@H]21 | 40.5 ± 2.0 |
| C[C@H]1C(=O)CC2=[O+][CH-]O[C@H]21 | 42.4 ± 2.0 |

---

| isomer | energy |
|---|---|
| CP(O)(NC=C=O)=P1=C([O-])N(Cl)C#[N+]1 | 0.0 |
| CP(=O)(N/C=C/[O-])p1[n+]#cn(Cl)c1=O | 2.8 ± 1.0 |
| C=P([O-])(/[NH+]=C\C=O)p1[nH+][c-]n(Cl)c1=O | 8.0 ± 1.0 |

---

| isomer | energy |
|---|---|
| C#CC(C)(C)C(C)=S | 0.0 |
| C#CC(C)(C)C1CS1 | 0.8 ± 0.6 |
| C#CC(C)(C)C(=C)S | 3.9 ± 0.6 |

---

| isomer | energy |
|---|---|
| CSCC(N)C(N)=O | 0.0 |
| CSCC(=N)C(N)O | 18.1 ± 0.6 |
| CS/C=C(\N)C(N)O | 20.3 ± 0.6 |
| CSCC(N)(O)C=N | 21.6 ± 0.6 |
| CSC[C@]1(N)O[C@H]1N | 32.1 ± 0.6 |